Calculated reactions (gas phase, no zero-point energy; relative to separate molecules; ±3 kJ/mol)

reactant: C=C(C)/[CH:1]=C\C#[N:2].[CH:3]#[N:4]
product: C=C(C)[CH:1]1C=C=[N:2][CH:3]=[N:4]1
bonds: formed C1–N4, N2–C3
barrier: 215 kJ/mol
reaction energy: 149 kJ/mol

reactant: C=C(C)/[CH:1]=C\C#[N:2].N#[CH:3]
product: C=C(C)[CH2:1]C=C=[N:2][C:3]#N
bonds: broken C3–H4; formed C1–H4, N2–C3
barrier: 340 kJ/mol
reaction energy: 58 kJ/mol